Calculated reactions (gas phase, no zero-point energy)

reaction, barrier (kcal/mol)
NCC(N)SCF >> FCS.N=CCN  43 ± 1
NCC(N)SCF >> NCC([S-])[NH2+]CF  67 ± 1
NCC(N)SCF >> N.N/C=C/SCF  76 ± 1
C1CNN([SH+][C-]2C34CC23N4)C1 >> C=C1N[C-]=C1[SH+]N1CCCN1  26 ± 1
C1CNN([SH+][C-]2C34CC23N4)C1 >> [CH-]1C23[NH2+]C12[C-]3[SH+]N1CCCN1  69 ± 1
C[SiH2]C1=C=CCCP1 >> C/[SiH]=C1\C=CCCP1  40 ± 1
C[SiH2]C1=C=CCCP1 >> C#CC(=P)[SiH2]C.C=C  45 ± 1
C[SiH2]C1=C=CCCP1 >> C[SiH2]C1=C2CCCP21  46 ± 2
C[SiH2]C1=C=CCCP1 >> C[SiH2]C1C2=CCCP21  49 ± 1
C[SiH2]C1=C=CCCP1 >> C[SiH2]C=C=CCC=P  57 ± 1